Calculated barriers for different R in [R]c1c[nH]c(=O)nc1N ([1,3] hydrogen shift) (gas phase, no zero-point energy; lowest routes found; ±0.8 kcal/mol)

R = cyano: N#Cc1c[nH]c(=O)nc1N → N#Cc1c[nH]c(=O)[nH]c1=N

R,barrier / kcal/mol,reaction energy / kcal/mol
tert-butyl,39.9,-0.7
trimethylsilyl,41.9,0.0
isopropyl,42.1,-0.3
silyl,42.6,0.6
4-pyridyl,42.9,0.9
phenyl,43.0,0.9
2-thienyl,43.1,0.7
propargyl,43.1,0.0
4-aminophenyl,43.1,0.8
vinyl,43.2,0.7
H,43.2,0.6
cyanomethyl,43.5,1.1
cyclopropyl,43.7,0.6
dihydroxyboryl,43.7,-4.6
dimethylphosphino,43.8,1.3
chloromethyl,44.1,1.6
bromo,44.3,1.2
fluoromethyl,44.4,1.9
allyl,44.4,1.0
chloro,44.6,1.1
dimethylamino,44.6,0.9
propynyl,44.6,1.6
methylthio,44.7,1.7
hydroxy,44.9,0.4
methoxymethyl,45.0,2.5
methoxy,45.0,0.4
cyano,45.1,2.5
acetyl,45.2,5.1
carboxy,46.0,4.7
hydroxymethyl,46.0,0.9